Easiest computed reactions found for C=C/C=C/P(C)C, by partner (gas phase, electronic energies; relative to separate molecules; from a machine-learned potential)

| partner | products | barrier (kJ/mol) | reaction energy (kJ/mol) |
|---|---|---|---|
| nitrone | CN1CCC(/C=C/P(C)C)O1 | 48 ± 3 | -118 ± 3 |
| hydroxyborane | CC(BO)/C=C/P(C)C | 67 ± 3 | -129 ± 3 |
| cyclopentadiene | CP(C)/C=C/[C@@H]1C[C@@H]2C=C[C@H]1C2 | 76 ± 4 | -102 ± 4 |
| hydrogen chloride | C/C=C\C(Cl)P(C)C | 99 ± 3 | -61 ± 2 |
| pyrrole | C=C[C@@H]1[C@@H](P(C)C)[C@@H]2C=C[C@H]1N2 | 110 ± 4 | +2 ± 4 |
| silane | CP(C)C/C=C\C[SiH3] | 138 ± 2 | -116 ± 2 |
| boron trifluoride | CP(C)/C=C/C(F)CB(F)F | 151 ± 3 | +83 ± 3 |
| pyridine | C=C[C@@H]1[C@@H](P(C)C)[C@H]2C=C[C@@H]1N=C2 | 152 ± 4 | 0 ± 4 |
| methanethiol | CSC(C)/C=C/P(C)C | 170 ± 9 | -93 ± 3 |
| ethanol | C/C=C\[C@@H]([C@H](C)O)P(C)C | 199 ± 9 | -91 ± 3 |